Easiest reactions found, calculated (gas phase, electronic energies; reactants and products apart; ±0.6 kcal/mol)

Reactant: C=CN(C)C.C=[O+][O-]
Product: CN(C)C1CCOO1
Barrier: -5.7 kcal/mol
Reaction energy: -64.6 kcal/mol

Reactant: C=CN(C)C.C=[O+][O-]
Product: C[N+](C)=CCCO[O-]
Barrier: -3.0 kcal/mol
Reaction energy: -10.5 kcal/mol

Reactant: C=CN(C)C.C=[O+][O-]
Product: CN(C)C1COOC1
Barrier: 3.4 kcal/mol
Reaction energy: -58.8 kcal/mol

Reactant: C=C(C)NC1NCO1
Product: C=C(C)NC=N.C=O
Barrier: 25.6 kcal/mol
Reaction energy: 0.1 kcal/mol

Reactant: C=C(C)NC1NCO1
Product: C=C(C)NC=O.C=N
Barrier: 34.7 kcal/mol
Reaction energy: -8.6 kcal/mol

Reactant: CC(=O)/C=C/N(C)C.Cl
Product: CC(=O)CC(Cl)N(C)C
Barrier: 9.3 kcal/mol
Reaction energy: -13.0 kcal/mol

Reactant: CC(=O)/C=C/N(C)C.Cl
Product: C.CN(C)C(Cl)C=C=O
Barrier: 50.8 kcal/mol
Reaction energy: 15.6 kcal/mol

Reactant: CC(=O)/C=C/N(C)C.Cl
Product: CC(=O)C(Cl)CN(C)C
Barrier: 52.8 kcal/mol
Reaction energy: -4.9 kcal/mol

Reactant: CSCC(O)S
Product: CSCC=S.O
Barrier: 38.8 kcal/mol
Reaction energy: 12.6 kcal/mol

Reactant: CSCC(O)S
Product: CSCC=O.S
Barrier: 50.7 kcal/mol
Reaction energy: 12.0 kcal/mol

Reactant: CSCC(O)S
Product: CS/C=C\O.S
Barrier: 56.7 kcal/mol
Reaction energy: 16.5 kcal/mol

Reactant: CSCC(O)S
Product: CS/C=C/S.O
Barrier: 71.2 kcal/mol
Reaction energy: 13.2 kcal/mol

Reactant: CSCC(O)S
Product: CSC.OC=S
Barrier: 75.2 kcal/mol
Reaction energy: 11.5 kcal/mol

Reactant: CSCC(O)S
Product: CSC(O)CS
Barrier: 84.4 kcal/mol
Reaction energy: 0.2 kcal/mol